Isomers by computed energy, kcal/mol (gas phase, no zero-point energy; best shapes found; machine-learned potential, ±0.5 kcal/mol)

isomer,energy
CC1(N)CO/C1=C(\N)C#N,0.0
C[C@]1(N)C[C@@]1(O)C(=N)C#N,0.4
CC1([NH3+])[CH-]O/C1=C(\N)C#N,67.7

isomer,energy
C=C1C(=O)[C@H](N)C[C@]1(C)F,0.0
C[C@H]1C(=O)C[C@@]1(F)CC=N,16.6
CC(=C=O)C(C)(F)CC=N,17.5

isomer,energy
O=C(CBr)COC(F)(F)F,0.0
O/C(=C/OC(F)(F)F)CBr,9.3
O/C(=C/Br)COC(F)(F)F,10.5

isomer,energy
C[C@H]1CCO[C@@H]1[C]N,0.0
CCCCOC#CN,15.1
CCCCO[C]C=N,30.4

isomer,energy
CCC/C=C\C(=O)CCCO,0.0
OC1(CC2CCC2)CCCO1,0.2
O=C(CCCO)CC1CCC1,4.5
OCCC/C(O)=C/C1CCC1,16.9

isomer,energy
CC(=O)NCC(=O)CCC#N,0.0
CC1=NCC(O)(CCC#N)O1,6.6
C/C(O)=N\CC(=O)CCC#N,14.0
C=C1NCC(O)(CCC#N)O1,22.9

isomer,energy
CC(=O)CC(F)F,0.0
C/C(O)=C/C(F)F,9.0
CC(=O)C(F)CF,9.7
C/C(O)=C\C(F)F,10.4
C=C(O)CC(F)F,10.5
C=C(C)OC(F)F,12.1

isomer,energy
Cc1ccc(CC(C)C)o1,0.0
CC#CCC(=O)CC(C)C,30.3
CC1=C=CC(CC(C)C)O1,68.4

isomer,energy
N#CC(=S)C=O,0.0
N#CC(=O)C=S,1.4
N#C[C@]12O[C@H]1S2,51.2

isomer,energy
[SiH3]CC1=NCCC1,0.0
[SiH3]/C=C1/CCCN1,4.0
CCCN=C=C[SiH3],22.6
C=CC(C[SiH3])N=C,28.2
[SiH2-]CC1=[NH+]CCC1,32.8